Loss of hydrogen fluoride: 10 computed examples (gas phase, no zero-point energy; products apart; closed-shell steps only; from a machine-learned potential, ±0.6 kcal/mol)

reaction energy in kcal/mol
N=CC(N)(F)C1CC1>>F.N=CC(=N)C1CC1  12.8
N[C@@]1(F)C(O)=C[C@]1(N)F>>F.N=C1C=C(O)C1(N)F  12.1
CC(F)N1C=NC1>>C=CN1C=NC1.F  19.1
O=C(CCF)SCCF>>C=CC(=O)SCCF.F  11.9
O=C(CC(F)F)SCCO>>F.O=C(/C=C/F)SCCO  20.4
CCOC(C)(F)/C(C)=N/C>>C=N/C(C)=C(\C)OCC.F  23.4
C=C[C@]1(F)CO[C@H]1F>>C=CC1=COC1F.F  16.1
O=C(CCl)[C@H]1C[C@@H]1F>>F.O=C(CCl)C1=CC1  38.9
C=C/C(F)=C/CN>>C=C=C=CCN.F  36.0
CSC(=O)Cc1ccc(F)cc1>>CSC(=O)Cc1cc#ccc1.F  75.2